Calculated barriers (gas phase, no zero-point energy; closed-shell steps only; ±2 kJ/mol)

reactant: CCC(=O)B(N)N
product: CCC1(O)NB1N
barrier: 249 kJ/mol

reactant: CCC(=O)B(N)N
product: C=C.NB(N)C=O
barrier: 309 kJ/mol

reactant: CCC(=O)B(N)N
product: CC=C=O.NBN
barrier: 309 kJ/mol

reactant: CCC(=O)B(N)N
product: CC.N=[B-](N)C#[O+]
barrier: 311 kJ/mol

reactant: CCC(=O)B(N)N
product: NB(N)C1(O)CC1
barrier: 322 kJ/mol

reactant: CCC(=O)/N=C\F
product: C=C.O=C=NCF
barrier: 229 kJ/mol

reactant: CCC(=O)/N=C\F
product: F.[C-]#[N+]C(=O)CC
barrier: 235 kJ/mol

reactant: CCC(=O)/N=C\F
product: CC1O/C1=N/CF
barrier: 300 kJ/mol

reactant: CCC(=O)/N=C\F
product: C/C=C(O)/N=C\F
barrier: 312 kJ/mol

reactant: CCC(=O)/N=C\F
product: O=C1CCC(F)N1
barrier: 373 kJ/mol

reactant: C/C=C(\CC)C(=O)C=N
product: CCC(CC)=C([O-])C#[NH+]
barrier: 259 kJ/mol

reactant: C/C=C(\CC)C(=O)C=N
product: C/C=C(\CC)C(O)=C=N
barrier: 307 kJ/mol

reactant: C/C=C(\CC)C(=O)C=N
product: CC#CCC.NC=C=O
barrier: 327 kJ/mol

reactant: C/C=C(\CC)C(=O)C=N
product: CC[C@H]1C(=O)C=N[C@@H]1C
barrier: 353 kJ/mol